Partners for CS(=O)CC(=O)F: lowest calculated barriers found (gas phase, no zero-point energy; reactants and products apart; from a machine-learned potential)

| partner | products | barrier (kcal/mol) | reaction energy (kcal/mol) |
|---|---|---|---|
| methylenetrimethylphosphorane | CS(=O)CC1(F)CP(C)(C)(C)O1 | -4.6 ± 0.9 | -33.0 ± 0.8 |
| ozone | CS1(=O)(CC(=O)F)OOO1 | 8.5 ± 1.2 | -9.6 ± 0.8 |
| acetic acid | CC(=O)OC(O)(F)CS(C)=O | 14.2 ± 0.8 | -6.5 ± 0.8 |
| pyrrole | CS(=O)CC1(F)OC2C=CC1N2 | 27.2 ± 0.8 | 18.4 ± 0.8 |
| hydrogen chloride | CS(=O)CC(=O)Cl.F | 30.6 ± 0.6 | 3.0 ± 0.6 |
| methyl vinyl ether | COC(C)O[S+](C)/C=C(/[O-])F | 32.7 ± 0.8 | -7.1 ± 0.8 |